Easiest reactions found, calculated (electronic energies, gas phase; relative to separate molecules; products apart, ions in contact; closed-shell steps only)

{"reactant": "SCOC1(Br)CCC=N1", "reactions_kcal_mol": [{"product": "Br.SCOC1=NC=CC1", "barrier": 24.2, "reaction_energy": 13.4, "error": 0.6, "type": "loss of hydrogen bromide"}, {"product": "Br[C@]12CC[C@H](N1)SCO2", "barrier": 36.6, "reaction_energy": -7.2, "error": 0.6}, {"product": "C=S.OC1(Br)CCC=N1", "barrier": 47.8, "reaction_energy": 16.8, "error": 0.6}, {"product": "BrC1=NCCC1.O=CS", "barrier": 51.0, "reaction_energy": 5.1, "error": 0.6}, {"product": "BrC1=NC=CC1.OCS", "barrier": 68.0, "reaction_energy": 19.4, "error": 0.6}]}

{"reactant": "C=C1BSC1.SSCBr", "reactions_kcal_mol": [{"product": "C=CCSBC(Br)SS", "barrier": 42.3, "reaction_energy": -21.0, "error": 0.6}, {"product": "SSCC1(CBr)BSC1", "barrier": 45.7, "reaction_energy": -26.9, "error": 0.8}]}

{"reactant": "CC(=O)N1NC(=O)S1", "reactions_kcal_mol": [{"product": "CC(=O)N=N.O=C=S", "barrier": 39.7, "reaction_energy": -4.4, "error": 2.1, "type": "retro-[2+2] cycloaddition"}, {"product": "CC1=NNC(=O)SO1", "barrier": 43.9, "reaction_energy": -2.8, "error": 2.1, "type": "[1,3] shift of a group"}, {"product": "CC(=O)N=S.N=C=O", "barrier": 47.4, "reaction_energy": 8.6, "error": 2.1, "type": "retro-[2+2] cycloaddition"}, {"product": "CC(=O)N1N=C(O)S1", "barrier": 63.4, "reaction_energy": 11.2, "error": 0.6, "type": "[1,3] hydrogen shift"}, {"product": "CC(=O)N(S)N=C=O", "barrier": 70.9, "reaction_energy": 4.6, "error": 0.6}]}

{"reactant": "NC1=C=C(O)CNC1", "reactions_kcal_mol": [{"product": "NC1=CC(=O)CNC1", "barrier": 20.7, "reaction_energy": -45.9, "error": 0.6, "type": "[1,3] hydrogen shift"}, {"product": "N=C1C=C(O)CNC1", "barrier": 34.1, "reaction_energy": -35.8, "error": 0.6, "type": "[1,3] hydrogen shift"}, {"product": "C=C(O)C#CN.C=N", "barrier": 52.3, "reaction_energy": 25.9, "error": 0.6, "type": "retro-[4+2] cycloaddition"}, {"product": "C=C(N)C#CO.C=N", "barrier": 57.5, "reaction_energy": 32.7, "error": 0.6, "type": "retro-[4+2] cycloaddition"}, {"product": "C=NCC(N)=C=CO", "barrier": 67.3, "reaction_energy": 6.3, "error": 0.6}, {"product": "CNCC(N)=C=C=O", "barrier": 80.5, "reaction_energy": -15.9, "error": 0.6}]}

{"reactant": "C1=C[C@H]2S[C@H]2N1.N=C(Cl)C=O", "reactions_kcal_mol": [{"product": "N=C(Cl)[C@@H](O)[C@H]1C=N[C@@H]2S[C@H]12", "barrier": 24.1, "reaction_energy": -18.8, "error": 0.8, "type": "addition"}, {"product": "N[C@](Cl)(C=O)[C@H]1C=N[C@@H]2S[C@H]12", "barrier": 29.0, "reaction_energy": -22.4, "error": 0.8, "type": "addition"}, {"product": "N=C(Cl)[C@@H](O)N1C=C[C@H]2S[C@H]21", "barrier": 29.3, "reaction_energy": -17.3, "error": 0.8, "type": "addition"}]}

{"reactant": "C[C@@H](C=O)[C@H](C)N=O", "reactions_kcal_mol": [{"product": "CC1=NO[C@@H](O)[C@@H]1C", "barrier": 33.1, "reaction_energy": -28.1, "error": 0.6}, {"product": "C/C=N\\O.C=CC=O", "barrier": 46.3, "reaction_energy": 7.6, "error": 0.6}, {"product": "C/C=C/O.C=CN=O", "barrier": 57.5, "reaction_energy": 32.2, "error": 0.6}, {"product": "C/C(=N/O)C(C)C=O", "barrier": 67.0, "reaction_energy": -17.5, "error": 0.6, "type": "[1,3] hydrogen shift"}, {"product": "C/C(=C\\O)C(C)N=O", "barrier": 72.5, "reaction_energy": 6.2, "error": 0.6, "type": "[1,3] hydrogen shift"}]}

{"reactant": "C/C=N/C(=O)Br.C=C(N)OC=N", "reactions_kcal_mol": [{"product": "C[C@H]1C[C@@](N)(OC=N)OC(Br)=N1", "barrier": 6.2, "reaction_energy": -27.0, "error": 0.8, "type": "[4+2] cycloaddition"}, {"product": "C=CN=C=O.CC(=[NH2+])OC=N.[Br-]", "barrier": 27.2, "reaction_energy": -7.4, "error": 0.9, "type": "loss of bromide"}]}

{"reactant": "CONCC#CN", "reactions_kcal_mol": [{"product": "CO.N=CC#CN", "barrier": 56.3, "reaction_energy": -22.2, "error": 0.5, "type": "loss of methanol"}, {"product": "CONCC=C=N", "barrier": 75.0, "reaction_energy": -12.4, "error": 0.5}]}

{"reactant": "CC(=O)/C(C)=N\\CO", "reactions_kcal_mol": [{"product": "C/C(O)=C(C)/N=C/O", "barrier": 34.7, "reaction_energy": -8.9, "error": 0.6, "type": "[1,5] hydrogen shift"}, {"product": "C/C(=N/C=O)C(C)O", "barrier": 39.2, "reaction_energy": -6.7, "error": 0.6}, {"product": "C=O.CC(=N)C(C)=O", "barrier": 46.9, "reaction_energy": 13.1, "error": 0.6, "type": "loss of formaldehyde"}, {"product": "C/C(O)=C(\\C)NC=O", "barrier": 49.8, "reaction_energy": -17.6, "error": 0.6}, {"product": "C=C(O)/C(C)=N\\CO", "barrier": 69.6, "reaction_energy": 8.7, "error": 0.6, "type": "[1,3] hydrogen shift"}]}

{"reactant": "CCC1(/C=[O+]/C)[BH2-]C1", "reactions_kcal_mol": [{"product": "C=[O+]CC1(CC)[BH2-]C1", "barrier": 80.1, "reaction_energy": 62.4, "error": 2.1, "type": "[1,3] hydrogen shift"}]}

{"reactant": "C#CCC#N.C=CNN1C=C1", "reactions_kcal_mol": [{"product": "C#CCC(=N)C/C=N\\N1C=C1", "barrier": 28.1, "reaction_energy": -20.2, "error": 0.8, "type": "addition"}, {"product": "C#CC=C=NCCNN1C=C1", "barrier": 45.3, "reaction_energy": 3.9, "error": 0.8, "type": "addition"}, {"product": "C#CC/C=N/C/C=N\\N1C=C1", "barrier": 45.4, "reaction_energy": -10.1, "error": 0.8, "type": "addition"}]}

{"reactant": "CCC1(Cl)CCN(N)C1", "reactions_kcal_mol": [{"product": "C/C=C1/CCN(N)C1.Cl", "barrier": 47.1, "reaction_energy": 18.8, "error": 0.7, "type": "loss of hydrogen chloride"}, {"product": "CCC1=CCN(N)C1.Cl", "barrier": 51.8, "reaction_energy": 19.1, "error": 0.6, "type": "loss of hydrogen chloride"}]}